Ring opening, calculated barrier and reaction energy (gas phase, electronic energies)

barrier, reaction energy in kJ/mol
NC1=CCNC(F)=N1>>C=C/C(N)=N\C(=N)F  125 ± 2  32 ± 2
O=C=C(F)C1=CCN1>>C=CC(=N)C(F)=C=O  114 ± 2  -90 ± 2
C=N[Si@@H]1C2=NC[C@@H]21>>C=NC1=C[SiH]1N=C  113 ± 2  -145 ± 2
C[C@@]12C=C(C#CBr)[C@]1(C)O2>>Cc1cc(C#CBr)c(C)o1  158 ± 9  -265 ± 3
O[C]C1=CC1C=S>>OC#C/C=C\C=S  34 ± 2  -228 ± 2
CC(C)(O)[C@@]1(C)C(=O)[C@@H]1N>>C/C(=C(\[O-])C=[NH2+])C(C)(C)O  31 ± 3  -20 ± 3